Loss of formaldehyde, calculated (gas phase, no zero-point energy; closed-shell steps only; from a machine-learned potential, ±0.6 kcal/mol)

(barrier; kcal/mol)
- COC(=O)CNC(C)=O → C=O.CC(=O)NCC=O: 80
- COCNC(C)=O → C=O.CNC(C)=O: 79
- O=c1cc(CCO)[nH]c(=O)[nH]1 → C=O.Cc1cc(=O)[nH]c(=O)[nH]1: 97
- CC(C)(F)C(S)CCO → C=O.CC(S)C(C)(C)F: 93
- C=C[C@@H](OC)[C@@H](C)OCCO → C=C[C@@H](OC)[C@@H](C)OC.C=O: 91